Isomers by computed energy, kcal/mol (gas phase, electronic energies; best shapes found; from a machine-learned potential, ±0.6 kcal/mol)

isomer,energy
CC(C)(C)/C(N)=N/CS,0.0
CC(C)(C)/C(N)=[NH+]/C[S-],9.8
CC1(C)CC1(N)NCS,24.1

---

isomer,energy
C=C(C)C(C)=C=C=N,0.0
C=C(C)C1CC1=C=N,10.0
CC1=C2CC2=C(N)C1,29.9
C=C(C)C1=C([C]N)C1,42.8
CC1=C2CC2=[C-][NH2+]C1,72.6

---

isomer,energy
CCCC(O)(C=O)CCO,0.0
OCCC1(O)CCCOC1,0.2
COCCCC(=O)CCO,8.4
CCCOCC(=O)CCO,9.2
C=CCC(O)(CO)CCO,10.5

---

isomer,energy
O=C(Cl)CC/C=[O+]\[O-],0.0
O=CCC/C(Cl)=[O+]\[O-],10.8
O=CCC/C(Cl)=[O+]/[O-],11.9
Cl[C@@]12CC[C@@H]1OOO2,38.8